[4+2] cycloaddition, calculated (electronic energies, gas phase; relative to separate molecules)

barrier, reaction energy in kJ/mol
C/C(C=S)=C\N.FC1CC1=S>>CC1=CSS[C@@]2(C[C@H]2F)[C@H]1N  -2 ± 3  -189 ± 3
C=CC(=S)NN.ClC(Cl)=C1CS1>>NNC1=CCC(Cl)(Cl)C2(CS2)S1  104 ± 4  -142 ± 4
ClC1C=CC=C1.NC=C=CS>>N[C@@H]1/C(=C/S)[C@@H]2C=C[C@H]1[C@H]2Cl  67 ± 4  -179 ± 3
C1=NC2=C(CS2)O1.N=C1CCNO1>>C1C[C@@]2(N[C@@]34CSC3=N[C@@H]2O4)ON1  132 ± 4  -51 ± 4
C/C=N/C#CBr.CN(C)CC=O>>C[C@@H]1N=C=C(Br)[C@H](CN(C)C)O1  86 ± 4  -54 ± 4
C#C/C=C\F.O=NC1=NNN1>>C#C[C@@H]1ON=C2NNN2[C@@H]1F  87 ± 9  -129 ± 9
ClC1C=CC=C1.NC=C=CS>>N/C=C1\[C@@H](S)[C@@H]2C=C[C@H]1[C@@H]2Cl  69 ± 3  -200 ± 3
ClC1C=CC=C1.NC=C=CS>>N/C=C1/[C@@H](S)[C@H]2C=C[C@@H]1[C@@H]2Cl  61 ± 3  -189 ± 3
C=C(P)/C=C/S.FC1=CC(Cl)O1>>F[C@@]12CC(P)=C[C@H](S)[C@@H]1[C@H](Cl)O2  98 ± 4  -242 ± 4
C=C(P)/C=C/S.FC1=CC(Cl)O1>>F[C@@]12O[C@H](Cl)[C@@H]1CC(P)=C[C@H]2S  90 ± 4  -243 ± 4
C=C(P)/C=C/S.FC1=CC(Cl)O1>>F[C@@]12CC(P)=C[C@H](S)[C@@H]1[C@@H](Cl)O2  91 ± 4  -251 ± 4
C1=NC2=C(CS2)O1.N=C1CCNO1>>C1C[C@@]2(N[C@@H]3N=C4SC[C@@]42O3)ON1  91 ± 4  -59 ± 4